Calculated start, saddle point and product (gas phase, electronic energies; ±0.02 eV)

CCC1=NCC(Br)C1 → Br.CCC1=NCC=C1 (loss of hydrogen bromide)

Start (Å)
C -1.6 0.1 -1.9
C -0.2 0.7 -1.6
C 0.4 0.2 -0.3
N 1.4 -0.5 -0.3
C 1.8 -0.8 1.1
C 0.5 -0.5 1.9
Br -0.6 -2.0 2.1
C -0.2 0.6 1.0
H -2.0 0.5 -2.8
H -1.5 -1.0 -2.0
H -2.3 0.3 -1.1
H 0.5 0.5 -2.4
H -0.3 1.8 -1.5
H 2.0 -1.9 1.2
H 2.6 -0.2 1.4
H 0.7 -0.1 2.9
H 0.1 1.6 1.3
H -1.3 0.5 1.1

Saddle point (Å), 2.24 eV above the start
C -1.5 0.3 -1.8
C -0.1 0.9 -1.6
C 0.5 0.3 -0.4
N 1.5 -0.5 -0.4
C 1.8 -0.9 1.0
C 0.8 -0.2 1.9
Br -1.3 -2.0 2.1
C -0.1 0.6 1.0
H -2.0 0.7 -2.7
H -1.4 -0.8 -2.0
H -2.2 0.5 -1.0
H 0.5 0.7 -2.4
H -0.2 2.0 -1.5
H 1.8 -2.0 1.1
H 2.8 -0.5 1.3
H 0.8 -0.2 2.9
H -0.6 1.5 1.3
H -0.9 -0.3 1.2

Product (Å), +0.55 eV from the start
C -1.6 0.3 -1.7
C -0.2 0.9 -1.6
C 0.5 0.4 -0.4
N 1.5 -0.5 -0.4
C 1.9 -0.7 1.0
C 1.0 0.1 1.8
Br -1.8 -2.5 1.3
C 0.2 0.8 1.0
H -2.1 0.7 -2.6
H -1.6 -0.8 -1.7
H -2.2 0.6 -0.8
H 0.4 0.5 -2.5
H -0.2 1.9 -1.6
H 1.8 -1.8 1.2
H 3.0 -0.5 1.1
H 1.0 0.2 2.9
H -0.6 1.5 1.3
H -1.0 -1.3 1.4

Changing bonds at start, saddle and product (Å; atoms numbered as listed): C6–Br7 1.96, 2.75, 3.86; C8–H18 1.09, 1.23, 2.43; Br7–H18 2.84, 1.97, 1.42